[R]NC(=O)NCCl ([1,3] hydrogen shift): calculated barriers for 5 substituents R (gas phase, electronic energies; closed-shell steps only; lowest routes found)

R = amino: NNC(=O)NCCl → N[NH2+]/C([O-])=N/CCl

R,barrier / kcal/mol,reaction energy / kcal/mol
amino,48.9 ± 0.5,30.1 ± 0.5
4-aminophenyl,49.8 ± 0.9,31.9 ± 0.9
H,50.6 ± 0.4,33.7 ± 0.4
4-pyridyl,52.9 ± 0.8,38.3 ± 0.8
fluoromethyl,54.3 ± 0.6,35.5 ± 0.6